Loss of ammonia, calculated (gas phase, electronic energies; products apart; closed-shell steps only; ±0.6 kcal/mol)

barrier, reaction energy in kcal/mol
C/N=C/CCSN | C/N=C/CC=S.N | 59.1 | +11.3
C/C(=C(/F)CN)C(C)C | C=C(F)C(=C)C(C)C.N | 60.8 | +11.5
C[C@@H](Cl)[C@](N)(CO)CS | CC(Cl)/C(=C\S)CO.N | 64.7 | +16.9
CC(N)(O)CCF | C/C(O)=C\CF.N | 66.2 | +18.2
CCCC(N)(CCC)CCF | CCCC(=CCF)CCC.N | 66.2 | +14.7
C=C[C@@H](C)[C@@H](N)N(C)C | C=C/C(C)=C/N(C)C.N | 70.0 | +9.6
COCCC(N)(Cl)/C=N/N | COCC/C(Cl)=C\N=N.N | 70.7 | +21.2
CCCC(N)(CCC)CCF | CC/C=C(/CCC)CCF.N | 75.0 | +13.8
CC(C)O[C@@H](O)[C@H](C)N | C=CC(O)OC(C)C.N | 75.8 | +22.4
CO/C=C/C(N)=O | COC=C=C=O.N | 80.6 | +42.3